[R]C=CC(C)=O with ammonia (addition): computed barriers for 5 substituents R (gas phase, electronic energies; relative to separate molecules; lowest routes found; from a machine-learned potential, ±0.7 kcal/mol)

R = hydroxymethyl: CC(=O)/C=C/CO.N → CC(N)(O)/C=C/CO

barrier, kcal/mol
CC(=O)/C=C/S(C)(=O)=O.N → CC(N)(O)/C=C/S(C)(=O)=O: 31.3
CC(=O)/C=C/CO.N → CC(N)(O)/C=C/CO: 35.5
CC(=O)/C=C/C=O.N → CC(N)(O)/C=C/C=O: 33.9
CC(=O)/C=C/C(F)(F)F.N → CC(N)(O)/C=C/C(F)(F)F: 32.4
CC(=O)/C=C/c1cccs1.N → CC(N)(O)/C=C/c1cccs1: 36.6